Easiest computed reactions found for N#CCF, by partner (electronic energies, gas phase; relative to separate molecules; from a machine-learned potential)

| partner | products | barrier (eV) | reaction energy (eV) |
|---|---|---|---|
| aniline | N[C@]12C=C[C@H](C=C1)C(CF)=N2 | 1.66 ± 0.03 | 0.84 ± 0.03 |
| hydrogen chloride | N=C(Cl)CF | 1.72 ± 0.02 | -0.31 ± 0.02 |
| methylborane | CBN=CCF | 0.23 ± 0.02 | -1.83 ± 0.02 |
| imidazole | FCC1=N[C@@H]2C=N[C@H]1N2 | 1.55 ± 0.03 | 0.81 ± 0.03 |
| hydrogen cyanide | N=CN=C=CF | 2.09 ± 0.02 | 1.05 ± 0.02 |